Computed reactions, easiest found (electronic energies, gas phase; reactants and products apart; closed-shell steps only)

Start: CN/C(N)=C\P.CON1NC(=O)O1

| product | barrier (kcal/mol) | reaction energy (kcal/mol) | kind |
|---|---|---|---|
| C/N=C(\N)[C@H](P)[C@]1(O)NN(OC)O1 | 10.3 ± 0.9 | -8.3 ± 0.9 | addition |
| CON1NC(O)(N(C)/C(N)=C\P)O1 | 36.4 ± 0.9 | 5.8 ± 1.0 | addition |

Start: C=C1ONC=CC1CO

| product | barrier (kcal/mol) | reaction energy (kcal/mol) | kind |
|---|---|---|---|
| N=C[C@H]1CC(=O)[C@@H]1CO | 20.2 ± 0.6 | -37.5 ± 0.6 | [3,3] sigmatropic shift |
| N=C[C@H]1CC(=O)[C@H]1CO | 25.0 ± 0.6 | -35.6 ± 0.6 | [3,3] sigmatropic shift |
| C=C1C=CCNO1.C=O | 52.2 ± 0.6 | 17.7 ± 0.6 | loss of formaldehyde |
| C[C@]12ON=C[C@H]1[C@H]2CO | 65.9 ± 0.6 | -6.7 ± 0.6 |  |
| C=C1C=CNOC1=C.O | 67.4 ± 0.6 | 7.2 ± 0.6 | loss of water |

Start: C=C1CNC1(C)CC

| product | barrier (kcal/mol) | reaction energy (kcal/mol) | kind |
|---|---|---|---|
| CCC1(C)NC=C1C | 68.0 ± 2.1 | -1.6 ± 0.6 |  |
| CC[C@]1(C)N2C[C@@]21C | 79.1 ± 0.6 | 12.3 ± 0.6 |  |
| C[C@]12CCC[C@@H]1CN2 | 114.9 ± 0.6 | 11.5 ± 0.6 |  |

Start: CC#C[C@H](C=O)[C@@](C)(N)O

| product | barrier (kcal/mol) | reaction energy (kcal/mol) | kind |
|---|---|---|---|
| CC#CC(C=O)C(C)=O.N | 42.3 ± 0.7 | 10.9 ± 0.7 | loss of ammonia |
| CC1=C=C(C(C)(N)O)CO1 | 56.8 ± 0.7 | 25.4 ± 0.7 |  |
| CC#CC(C=O)C(C)=N.O | 57.0 ± 0.7 | 13.5 ± 0.7 | loss of water |
| CC#C/C(=C/O)C(C)(N)O | 68.6 ± 0.7 | -1.6 ± 0.7 | [1,3] hydrogen shift |